Loss of hydrogen fluoride: 15 computed examples (electronic energies, gas phase; closed-shell steps only; ±0.6 kcal/mol)

barrier in kcal/mol
- C=C/C(CF)=C(/S)OC → C=CC(=C)C(=S)OC.F: 25
- C=C(OC)C(C)(N)F → C=C(OC)C(C)=N.F: 43
- CPSCC(OF)C(C)C → CPSCC1OC1(C)C.F: 43
- O=C(O)/C=C\C(O)F → F.O=C/C=C\C(=O)O: 45
- O=C(S)/C=C\C(O)F → F.O=C/C=C\C(=O)S: 54
- C=C=C(OC)C(C)(F)CP → C=C=C(OC)C(=C)CP.F: 58
- C=C1POCC1F → C=C1C=COP1.F: 61
- OC(F)(CS)/N=N/CS → F.OC(=C/S)/N=N/CS: 61
- CCC#CC(F)CN → CCC#C/C=C/N.F: 62
- C=NOOC(C)(C)CCF → C=CC(C)(C)OON=C.F: 63
- O=C(/C=C/C(O)F)B(O)O → F.O=C(C=C=CO)B(O)O: 70
- CCC(C)(CC)/C(C)=C(/C)F → C=C=C(C)C(C)(CC)CC.F: 71
- FC(F)(Cl)CBr → F.F/C(Cl)=C/Br: 75
- C[C@H]1CC(C)(C)[SiH2][C@@H]1F → CC1C=[SiH]C(C)(C)C1.F: 75
- C=CC(N)/C=C/C(=C)F → C=C=C=CC(N)C=C.F: 86